Isomers by computed energy, kcal/mol (gas phase, no zero-point energy; best shapes found; ±0.8 kcal/mol)

CC1C[N-][NH+]=C(/C(N)=N\O)C1  0
C[C@H]1C=NN=C([C@@H](N)NO)C1  0
CC1CN=N/C(=C(\N)NO)C1  1
CC1C[N-]N=C(C(=N)[NH2+]O)C1  23

N[C@@H]1CC[C@H]([N+](=O)[O-])CC1  0
N[C@@H]1CC[C@H](ON=O)CC1  2
NC1CC/C=[N+](/[O-])OCC1  32